Computed reactant, transition state and product (gas phase, electronic energies; ±0.8 kcal/mol)

COC1(CBr)C(=O)SC=C1C → C=O.CC1=C(CBr)C(=O)SC1 (loss of formaldehyde)

Reactant (Å):
C -2.111 0.799 0.063
O -0.775 1.241 0.273
C 0.145 0.210 0.574
C 1.383 0.973 1.013
Br 2.870 -0.210 1.381
C -0.366 -0.642 1.769
O -0.650 -0.189 2.842
S -0.511 -2.354 1.311
C 0.060 -1.997 -0.316
C 0.366 -0.726 -0.580
C 0.884 -0.204 -1.878
H -2.148 -0.015 -0.664
H -2.656 1.655 -0.322
H -2.564 0.474 1.000
H 1.697 1.656 0.231
H 1.165 1.511 1.930
H 0.152 -2.819 -1.010
H 0.875 -0.980 -2.640
H 0.279 0.634 -2.223
H 1.910 0.151 -1.766

Transition state (Å), 44.2 kcal/mol above it:
C -2.131 0.504 -0.141
O -1.229 1.091 0.593
C 0.555 0.013 0.767
C 1.400 1.200 1.017
Br 3.253 0.645 1.285
C -0.032 -0.696 1.935
O 0.097 -0.414 3.092
S -0.995 -2.091 1.318
C -0.565 -1.645 -0.324
C 0.459 -0.690 -0.413
C 1.016 -0.219 -1.715
H -1.641 -0.586 -0.547
H -2.349 0.978 -1.107
H -3.005 0.108 0.390
H 1.398 1.882 0.176
H 1.094 1.703 1.928
H -0.796 -2.344 -1.118
H 0.941 -0.991 -2.478
H 0.469 0.661 -2.064
H 2.064 0.059 -1.607

Product (Å), at -2.4 kcal/mol:
C -2.778 0.890 0.069
O -2.115 1.169 -0.902
C 0.668 -0.079 0.785
C 1.640 0.925 1.281
Br 3.402 0.104 1.527
C -0.233 -0.723 1.762
O -0.287 -0.503 2.946
S -1.305 -1.876 0.912
C -0.549 -1.532 -0.686
C 0.499 -0.482 -0.482
C 1.240 0.001 -1.679
H -1.303 -1.181 -1.391
H -3.675 0.261 -0.006
H -2.514 1.253 1.073
H 1.796 1.743 0.589
H 1.356 1.293 2.260
H -0.101 -2.446 -1.079
H 1.649 -0.844 -2.233
H 0.550 0.526 -2.342
H 2.058 0.666 -1.417

Changing bonds at start, saddle and product (Å; atoms numbered as listed): C1-H12 1.09, 1.26, 2.93; O2-C3 1.41, 2.09, 3.49; C9-H12 2.99, 1.53, 1.09